Computed reactions and their energies (electronic energies, gas phase; relative to separate molecules; products apart, ions in contact; closed-shell steps only)

From C/C(C#CF)=C1/CCC1F

| product | reaction energy (kcal/mol) | kind |
|---|---|---|
| CC(=C=CF)[C@@]12C[C@@H]1[C@H]2F | 8.3 ± 0.7 |  |
| CC(=C=C(F)F)C1=CCC1 | -11.9 ± 0.7 | [1,5] shift of a group |


From C=C(C=O)C(P)C=C=N

| product | reaction energy (kcal/mol) | kind |
|---|---|---|
| N=C1C[C@@]2(C=O)[C@H](P)[C@@H]12 | 1.0 ± 0.6 |  |
| C=C1CO[C@@H](C#N)[C@@H]1P | -18.9 ± 0.6 |  |


From CS(=O)(=O)C([SiH3])c1ccccc1

| product | reaction energy (kcal/mol) | kind |
|---|---|---|
| CS(=O)(=Cc1ccccc1)O[SiH3] | 23.0 ± 0.8 | [1,3] shift of a group |
| C=S(=O)(O)C([SiH3])c1ccccc1 | 47.7 ± 0.9 | [1,3] hydrogen shift |
| CS(=O)(=O)/C([SiH3])=C1\C=CC=CC1 | 32.3 ± 0.8 |  |


From CC(C)(C)C1C(=[NH2+])OC1=O

| product | reaction energy (kcal/mol) | kind |
|---|---|---|
| CC(C)(C)C(C#[O+])C(=N)O | 19.3 ± 0.7 |  |
| C.C[C+](C)C1C(=N)OC1=O | 53.6 ± 0.7 | loss of methane |


From N#C/C=C\O.S

| product | reaction energy (kcal/mol) | kind |
|---|---|---|
| N#CCC(O)S | -14.9 ± 0.4 | addition |
| N=C(S)/C=C\O | -12.8 ± 0.4 | addition |
| N=C=CC(O)S | 12.2 ± 0.4 | addition |


From ON1CC1=C=C=CBr

| product | reaction energy (kcal/mol) | kind |
|---|---|---|
| O=NCC#C/C=C\Br | -26.9 ± 0.6 |  |


From C=[N+]=[N-].N#C/C=C\O

| product | reaction energy (kcal/mol) | kind |
|---|---|---|
| N#C[C@@H]1N=NC[C@@H]1O | -25.8 ± 0.6 | [3+2] cycloaddition |
| O/C=C\C1=NCN=N1 | -32.1 ± 0.6 | [3+2] cycloaddition |
| N#C[C@@H]1CN=N[C@@H]1O | -28.6 ± 0.6 | [3+2] cycloaddition |
| N#N.O/C=C\C1=NC1 | -36.0 ± 0.6 |  |
| C=NN1N=C1/C=C\O | 31.1 ± 0.6 | [2+1] cycloaddition |


From N#C/C=C\CF.O=[O+][O-]

| product | reaction energy (kcal/mol) | kind |
|---|---|---|
| N#C[C@@H]1OOO[C@@H]1CF | -48.9 ± 0.7 | [3+2] cycloaddition |
| FC/C=C\C1=NOOO1 | -18.8 ± 0.6 | [3+2] cycloaddition |


From CO/C=C/C#N.FB(F)F

| product | reaction energy (kcal/mol) | kind |
|---|---|---|
| CO[C@@H](F)[C@@H](C#N)B(F)F | 19.0 ± 0.7 |  |
| COB(F)F.N#C/C=C/F | 22.0 ± 0.7 |  |


From C#C/C=C/C#N.c1ccoc1

| product | reaction energy (kcal/mol) | kind |
|---|---|---|
| N#C[C@@H]1C=C=C[C@@H]2C=CO[C@@H]21 | -0.8 ± 0.8 | [4+2] cycloaddition |
| C#C[C@@H]1C=C=N[C@H]2OC=C[C@@H]12 | 31.1 ± 0.8 | [4+2] cycloaddition |
| N#CCC=C=Cc1ccoc1 | -26.7 ± 0.8 | addition |


From N#COC(=S)Cl.NCCC(N)=O

| product | reaction energy (kcal/mol) | kind |
|---|---|---|
| N=C(CCN)OC(=N)OC(=S)Cl | -6.0 ± 0.8 | addition |
| N=C(NCCC(N)=O)OC(=S)Cl | -36.4 ± 0.8 | addition |
| N=C(OC(=S)Cl)O/C(N)=C\CN | 1.9 ± 0.8 | addition |
| NCC(N[C]OC(=S)Cl)C(N)=O | 4.1 ± 0.9 | addition |


From COC/C=C/C#N.O

| product | reaction energy (kcal/mol) | kind |
|---|---|---|
| COCC(O)CC#N | -15.2 ± 0.6 | addition |
| COCC(O)C=C=N | 13.1 ± 0.6 | addition |
| COCCC(O)C#N | -10.0 ± 0.6 | addition |